[R]C=CC#N with phosphaethene ([4+2] cycloaddition): calculated barriers against R (gas phase, electronic energies; relative to separate molecules; lowest routes found)

R = cyanomethyl: C=P.N#C/C=C/CC#N → N#CCC1C=C=NPC1

R,barrier / kJ/mol,reaction energy / kJ/mol
carboxy,95 ± 3,-11 ± 3
cyanomethyl,98 ± 3,-18 ± 3
dimethylamino,107 ± 3,26 ± 3
isopropenyl,107 ± 3,12 ± 3
oxiranyl,100 ± 3,-8 ± 3
4-fluorophenyl,100 ± 4,4 ± 4
chloro,96 ± 2,-21 ± 2
methoxy,106 ± 2,12 ± 2
methyl,100 ± 2,-7 ± 2
trifluoromethyl,89 ± 3,-31 ± 3
difluoromethyl,91 ± 3,-29 ± 3
trifluoromethoxy,94 ± 3,-19 ± 3
fluoromethyl,98 ± 2,-16 ± 2
H,95 ± 2,-16 ± 2